Substituent effects on [R]C=CB(O)O, calculated (gas phase, electronic energies; products apart; closed-shell steps only; lowest routes found; ±0.5 kcal/mol)

R = trifluoromethyl: OB(O)/C=C/C(F)(F)F → C=CC(F)(F)F.O=BO

R,barrier / kcal/mol,reaction energy / kcal/mol
chloro,66.3,28.5
fluoromethyl,68.0,27.8
trifluoromethyl,71.8,27.2
trimethylsilyl,67.3,26.0
aminomethyl,66.7,26.4
chloromethyl,69.6,28.2